Computed reactions, easiest found (gas phase, electronic energies; products apart; machine-learned potential, ±0.5 kcal/mol)

From C/C=C1/C(=S)C1Cl

| product | barrier (kcal/mol) | reaction energy (kcal/mol) | kind |
|---|---|---|---|
| CC=C=CC(=S)Cl | 42 | -18 |  |
| C=CC(=C=S)CCl | 43 | -23 |  |
| C=CC1=CC1=S.Cl | 48 | 9 | loss of hydrogen chloride |
| CC=C=C(Cl)C=S | 62 | -13 |  |